Isomers by computed energy, kcal/mol (gas phase, no zero-point energy; best shapes found; machine-learned potential, ±0.6 kcal/mol)

| isomer | energy |
|---|---|
| O[C@H]1[C@H]2[C@H]3N=C[C@@H]1C[C@@]23O | 0.0 |
| O=C[C@H]1[C@@H]2N=CCC[C@]12O | 5.5 |
| O/C=C/C1(O)C=NC=CC1 | 10.6 |

| isomer | energy |
|---|---|
| CN[C@@]1(N)C[C@@H](O)CO1 | 0.0 |
| CN[C@H]1C[C@@H](O)CON1 | 36.4 |
| C/N=C\NOCC(C)O | 50.7 |

| isomer | energy |
|---|---|
| C=NC1=CC=NCC1 | 0.0 |
| C=NC1=CCNC=C1 | 3.1 |
| C=NC1=CCN2CC12 | 22.7 |
| C=NC1=C[CH-][NH+]=CC1 | 23.4 |
| C/N=C1\C2=CNCC21 | 55.1 |

| isomer | energy |
|---|---|
| CC(N)(CN)/N=C/C=S | 0.0 |
| CC(N)(CN)N=C=CS | 7.7 |
| CC([NH3+])(CN)N=C=[C-]S | 45.7 |

| isomer | energy |
|---|---|
| C[C@H]1CNC[C@H](C)C1=C=C=O | 0.0 |
| C=NCC(C)/C(C=C=O)=C/C | 4.0 |
| CC1=C(C#CO)C(C)CNC1 | 14.1 |
| C[C@H]1CN2C[C@H](C)C12C=C=O | 19.3 |
| C[C@H]1C=[NH+]C[C@H](C)C1=C=C[O-] | 44.4 |

| isomer | energy |
|---|---|
| CC(=O)C(O)(C#N)CCl | 0.0 |
| N#CC(O)(CCl)CC=O | 5.3 |
| N#C[C@](O)(CCl)[C@@H]1CO1 | 28.3 |